[1,2] hydrogen shift, calculated (gas phase, no zero-point energy; closed-shell steps only)

(reaction energy, barrier; kJ/mol)
CC#COP | C=C[C]OP | 146 ± 1 | 323 ± 1
C=CC(C#CSC)/C=C\S | C=CC(/C=C\S)=C/[C]SC | 71 ± 3 | 249 ± 3
C=C1/C(=N\N)C(N)C1(C)C | C=C1[C-]([NH+]=N)C(N)C1(C)C | 82 ± 3 | 286 ± 3
C=C1C=NCC1=C | C=C1[C]NCC1=C | 141 ± 2 | 334 ± 2
O=C(Cl)c1cocn1 | O=C(Cl)C1[C]OC=N1 | 258 ± 2 | 317 ± 2
C=C(/C(Br)=N/O)C(C)S | C=C(/C(Br)=[NH+]/[O-])C(C)S | 56 ± 3 | 246 ± 3
CO[C@H](N)[C@](C)(O)/C(N)=C\O | CO[C@H](N)[C@](C)(O)C(=[NH2+])C[O-] | 127 ± 3 | 261 ± 4
CN(C)N(C)CN | [CH2-][NH+](CN)N(C)C | 242 ± 2 | 364 ± 2
NC(Br)C[O-] | NC(Br)[CH-]O | 141 ± 1 | 247 ± 2
CCC1[CH-][N+]#COC1=O | CCC1[C]N[C]OC1=O | 105 ± 3 | 324 ± 3
C[C@H](O)ON1CC=C[C@@]1(C)Cl | CC(O)O[NH+]1C=C[CH-]C1(C)Cl | 225 ± 3 | 340 ± 3
CC(O)C(=O)N(O)CF | CC(O)C(=O)[NH+]([O-])CF | 121 ± 3 | 240 ± 3